Computed reactions, easiest found (gas phase, electronic energies; products apart; closed-shell steps only; ±3 kJ/mol)

C#CN(C=C)CC(=N)CC
1. C#C.C=C=NCC(=N)CC; ΔE = +96 kJ/mol   barrier 279 kJ/mol
2. C=CN1[C]CN/C(=C/C)C1; ΔE = +35 kJ/mol   barrier 316 kJ/mol
3. C#CN1CCN=C(CC)C1; ΔE = -47 kJ/mol   barrier 427 kJ/mol